[R]C1=CC1 with acetaldehyde enolate: computed barriers for 5 substituents R (gas phase, no zero-point energy; relative to the pair in contact; lowest routes found)

R = allyl: C=CCC1=CC1.C=C[O-] → [CH-]=C(CC=C)COC=C

barrier, reaction energy (kcal/mol)
R = methylthio, 27.7 ± 0.6, -3.6 ± 0.6
R = chloromethyl, 30.1 ± 0.6, -2.2 ± 0.6
R = allyl, 30.4 ± 0.4, +2.3 ± 0.4
R = propargyl, 32.9 ± 0.4, +0.6 ± 0.4
R = trifluoromethoxy, 36.0 ± 0.8, -9.9 ± 0.8